Calculated reactions (gas phase, no zero-point energy; relative to separate molecules; from a machine-learned potential)

Reactant: C=CC(F)N=O.NC=C=COO
Product: N[C@H]1/C(=C/OO)C[C@H]1[C@H](F)N=O
Barrier: 0.90 ± 0.04 eV

Reactant: C=CC(F)N=O.NC=C=COO
Product: NC=C=COOCCC(F)N=O
Barrier: 2.06 ± 0.04 eV

---

Reactant: C=C1C[C@]2(F)[C@@H](S)[C@@H]2N1
Product: C=C1CC(F)(C=S)CN1
Barrier: 2.17 ± 0.03 eV

Reactant: C=C1C[C@]2(F)[C@@H](S)[C@@H]2N1
Product: CC1=N[C@H]2[C@H](S)[C@@]2(F)C1
Barrier: 2.81 ± 0.03 eV

Reactant: C=C1C[C@]2(F)[C@@H](S)[C@@H]2N1
Product: CC(=N)CC1(F)C=C1S
Barrier: 3.02 ± 0.03 eV

Reactant: C=C1C[C@]2(F)[C@@H](S)[C@@H]2N1
Product: C=C1C[C@]2(F)[C-](S)[C@@H]2[NH2+]1
Barrier: 3.13 ± 0.03 eV

Reactant: C=C1C[C@]2(F)[C@@H](S)[C@@H]2N1
Product: C=C1CC2=C(N1)C2S.F
Barrier: 4.17 ± 0.03 eV

---

Reactant: O=C1N(CCO)N2CP12
Product: O=C=PC/N=N/CCO
Barrier: 1.12 ± 0.09 eV

Reactant: O=C1N(CCO)N2CP12
Product: OC12OCCN1N1CP12
Barrier: 2.08 ± 0.03 eV

Reactant: O=C1N(CCO)N2CP12
Product: C1N=P1.O=C=NCCO
Barrier: 2.13 ± 0.03 eV

Reactant: O=C1N(CCO)N2CP12
Product: [O-]C1=P2=CN2[NH+]1CCO
Barrier: 2.68 ± 0.03 eV

Reactant: O=C1N(CCO)N2CP12
Product: C=CN1C(=O)P2CN12.O
Barrier: 2.96 ± 0.03 eV

Reactant: O=C1N(CCO)N2CP12
Product: [O-]C1=PCN/[N+]1=C\CO
Barrier: 3.14 ± 0.03 eV

---

Reactant: C/C=C(/Br)CF.CC1(F)CN1N
Product: C[C@H](NN1C[C@@]1(C)F)[C@@H](Br)CF
Barrier: 1.92 ± 0.04 eV